Computed reactions and their energies (electronic energies, gas phase; reactants and products apart; from a machine-learned potential, ±0.7 kcal/mol)

{
  "reactant": "C/N=C\\C#N.C=P(C)(C)C",
  "reactions_kcal_mol": [
    {
      "product": "C/N=C(\\C#N)P(C)(C)(C)C",
      "reaction_energy": -5.4,
      "type": "addition"
    }
  ]
}
{
  "reactant": "C/N=C/O.C=P(C)(C)C",
  "reactions_kcal_mol": [
    {
      "product": "CN1C(O)CP1(C)(C)C",
      "reaction_energy": -14.3,
      "type": "[2+2] cycloaddition"
    },
    {
      "product": "C=NC(O)P(C)(C)(C)C",
      "reaction_energy": 14.1,
      "type": "addition"
    },
    {
      "product": "C.C=P(C)(C)/C(O)=N\\C",
      "reaction_energy": 2.1
    }
  ]
}
{
  "reactant": "C=NCc1ccco1.O=[N+]([O-])O",
  "reactions_kcal_mol": [
    {
      "product": "C=NC[C@]12OC=C[C@H]1ON(O)O2",
      "reaction_energy": 1.0,
      "type": "[3+2] cycloaddition"
    },
    {
      "product": "C=NCC1=C[C@H]2ON(O)O[C@H]2O1",
      "reaction_energy": 2.1,
      "type": "[3+2] cycloaddition"
    },
    {
      "product": "ON1OCN(Cc2ccco2)O1",
      "reaction_energy": 22.2,
      "type": "[3+2] cycloaddition"
    }
  ]
}